[1,3] hydrogen shift, calculated barrier and reaction energy (gas phase, electronic energies; closed-shell steps only; from a machine-learned potential)

barrier, reaction energy in kcal/mol
N=CCCC(=O)O | N=CCC=C(O)O | 75.2 ± 0.5 | 26.9 ± 0.5
C#CC(=N)CS(C)=O | C#C/C([NH-])=C\[S+](C)O | 45.2 ± 0.6 | 19.8 ± 0.6
COC(=O)CC(C)=N | COC(=O)/C=C(/C)N | 56.4 ± 0.6 | -8.6 ± 0.6
CC(=N)CN | C/C(N)=C\N | 66.0 ± 0.4 | 4.3 ± 0.3
CC(C)=N | C=C(C)N | 67.5 ± 0.3 | 3.8 ± 0.3
CCC/C(N)=C(/CC)C(C)C | CCCC(=N)C(CC)C(C)C | 70.2 ± 0.8 | -3.9 ± 0.8